Loss of hydrogen cyanide: 5 computed examples (gas phase, electronic energies; products apart; closed-shell steps only; machine-learned potential, ±0.6 kcal/mol)

barrier, reaction energy in kcal/mol
CC/C(C)=C(\N)CC#N → C#N.C=C(N)/C(C)=C\C: 84, 27
CC/C(C)=C(\N)CC#N → C#N.C=C(N)C(=C)CC: 59, 27
C=NC(O)/C=C/PCl → C#N.O/C=C/CPCl: 44, 2
C=NOC(C)=C=O → C#N.CC(=O)C=O: 15, -46
N#CC1(ON)C=NCC1 → C#N.NOC1=CN=CC1: 64, 23